Addition, calculated reaction energy and barrier (electronic energies, gas phase; relative to separate molecules; closed-shell steps only)

(reaction energy, barrier; kcal/mol)
BO.O=C1C=C(C(=O)O)C(=O)N1 | O=C1C/C(=C(/O)OBO)C(=O)N1 | -52.9 ± 0.8 | 16.3 ± 0.9
CC(=O)C1=CC(=O)NC1=O.[SiH4] | CC(=O)C1C=C(O[SiH3])NC1=O | -29.8 ± 0.8 | 74.6 ± 0.8
O=C1C=C([SiH3])C(=O)N1.Oc1ccccc1 | O=C1C[C@@]([SiH3])([C@H]2C=CC=CC2=O)C(=O)N1 | -4.7 ± 1.1 | 32.9 ± 1.1
C=CCN=C=N.P | C=CCNC(=N)P | -21.8 ± 0.5 | 52.9 ± 0.5
CN=C=N.NN | C/N=C(\[NH-])[NH2+]N | +3.0 ± 0.4 | 15.0 ± 0.4
C=C1CP1CS.OC(O)=S | O=C(O)SCC1CP1CS | -38.8 ± 0.7 | 20.6 ± 0.7
CCCN=C=N.c1cc[nH]c1 | CC/C=N/C(=N)C1C=CNC1 | +1.5 ± 0.8 | 48.7 ± 0.8
C=[N+]=[N-].N=C=NCS | C#[N+]/N=C(/[NH-])NCS | -2.7 ± 0.6 | 44.3 ± 0.6
CC(=O)O.NC(=O)C1=CC(=O)NC1=O | N/C(O)=C1\C(=O)NC(=O)C1CC(=O)O | -18.3 ± 1.0 | 51.9 ± 1.0
CC(=O)CCN=C=N.c1cc[nH]c1 | CC(=O)CC/N=C(/N)C1C=C=CN1 | +43.2 ± 0.9 | 85.6 ± 0.9